Easiest reactions found, calculated (gas phase, electronic energies; products apart; closed-shell steps only)

Reactions of C=C/C=N/Cc1ccncc1
1. C/C=C\N=C\c1ccncc1; Ea = 3.04 ± 0.03 eV; reaction energy -0.25 ± 0.03 eV
2. C=C/C=N/C=C1/C=CN=CC1; Ea = 4.22 ± 0.09 eV; reaction energy 0.94 ± 0.03 eV


Reactions of C/N=C/CF
1. CN/C=C/F; Ea = 2.89 ± 0.02 eV; reaction energy 0.23 ± 0.02 eV
2. CN1CC1F; Ea = 3.39 ± 0.09 eV; reaction energy 0.61 ± 0.02 eV
3. C=C=NC.F; Ea = 3.42 ± 0.02 eV; reaction energy 0.69 ± 0.02 eV
4. C=CN=C.F; Ea = 3.78 ± 0.02 eV; reaction energy 0.48 ± 0.02 eV
5. C/N=C(\C)F; Ea = 3.81 ± 0.02 eV; reaction energy -0.51 ± 0.02 eV
6. C=N/C=C\F.[H][H]; Ea = 4.05 ± 0.02 eV; reaction energy 1.67 ± 0.02 eV